Calculated reaction path (gas phase, no zero-point energy; ±0.8 kcal/mol)

CC(OCBr)N(C)C#CC=O → C=COCBr.CN=C=CC=O

21
reactant, positions in Å
C 0.28 1.39 1.16
C 0.79 0.49 0.06
O 0.34 0.95 -1.22
C 1.11 1.93 -1.78
Br 2.84 1.23 -2.47
N 0.36 -0.87 0.21
C 0.94 -1.84 -0.71
C -0.87 -1.11 0.66
C -1.97 -1.40 1.10
C -3.29 -1.63 1.60
O -3.86 -2.71 1.56
H 0.67 2.40 1.02
H -0.81 1.43 1.13
H 0.60 1.02 2.13
H 1.88 0.47 0.04
H 1.40 2.71 -1.09
H 0.60 2.32 -2.65
H 0.72 -2.84 -0.36
H 0.55 -1.71 -1.72
H 2.02 -1.69 -0.73
H -3.77 -0.75 2.04

21
transition state, 55 kcal/mol above the reactant
C -0.14 1.23 1.07
C 0.76 0.65 0.17
O 0.61 0.97 -1.17
C 1.56 1.84 -1.66
Br 3.34 1.01 -1.86
N 0.30 -1.34 0.03
C 0.67 -1.82 -1.29
C -0.85 -1.44 0.52
C -1.79 -0.87 1.17
C -2.84 -1.11 2.14
O -3.49 -2.13 2.22
H -0.70 2.08 0.69
H -1.15 0.35 1.14
H 0.18 1.30 2.10
H 1.77 0.36 0.45
H 1.73 2.69 -1.01
H 1.27 2.13 -2.66
H 0.66 -2.91 -1.28
H 0.00 -1.45 -2.06
H 1.69 -1.49 -1.51
H -3.05 -0.26 2.80

21
product, 6 kcal/mol relative to the reactant
C 0.38 1.95 1.40
C 1.24 1.53 0.48
O 0.89 1.51 -0.85
C 1.90 1.90 -1.71
Br 3.34 0.56 -1.87
N 0.04 -1.79 0.09
C 0.34 -2.03 -1.31
C -0.94 -1.30 0.59
C -1.99 -0.82 1.24
C -3.08 -1.72 1.62
O -3.13 -2.91 1.39
H -0.59 2.34 1.13
H -2.04 0.23 1.48
H 0.65 1.91 2.44
H 2.22 1.14 0.70
H 2.41 2.81 -1.38
H 1.48 1.99 -2.70
H 0.46 -3.10 -1.45
H -0.45 -1.65 -1.96
H 1.28 -1.53 -1.54
H -3.91 -1.22 2.16

Bond lengths, start to saddle to product (Å; atoms in order): C1–H13 1.09, 1.34, 2.97; C2–N6 1.44, 2.05, 3.56; C9–H13 3.06, 1.38, 1.08